Easiest reactions found, calculated (electronic energies, gas phase; ±0.03 eV)

{
 "reactant": "C=C1C[C@@H](O)[C@]1(C)SO",
 "reactions_ev": [
  {
   "product": "C/C(CC=O)=C(\\C)SO",
   "barrier": 1.82,
   "reaction_energy": -0.66
  },
  {
   "product": "C=C(CC=O)C(C)SO",
   "barrier": 3.29,
   "reaction_energy": -0.52
  },
  {
   "product": "C=C(C)C(C)(C=O)SO",
   "barrier": 3.33,
   "reaction_energy": -0.54
  }
 ]
}